Computed reactions, easiest found (electronic energies, gas phase; reactants and products apart; closed-shell steps only)

reaction, barrier, reaction energy (kJ/mol)
C=COC=O.CN(C)/C=N/N>>C=CO[C@H](O)[C@@H](N=N)N(C)C,145 ± 3,+35 ± 3
C=COC=O.CN(C)/C=N/N>>CN(C)C(CCOC=O)N=N,184 ± 3,-65 ± 3
C=COC=O.CN(C)/C=N/N>>CN(C)/C=N/NCCOC=O,209 ± 3,-99 ± 3
C=COC=O.CN(C)/C=N/N>>CCC(OC=O)N(N)/C=N/C,360 ± 3,-148 ± 3
C=CC(=C/C)/C(Cl)=N\N=C\C>>C=CC1=C(Cl)[N-]/[N+](=C/C)C1C,192 ± 3,+15 ± 3
COC1(O)C=C1Cl>>C=C(Cl)C(=O)OC,82 ± 2,-239 ± 2
COC1(O)C=C1Cl>>COC(=O)/C=C/Cl,82 ± 2,-250 ± 2
COC1(O)C=C1Cl>>CO.O=C1C=C1Cl,173 ± 2,+25 ± 2
COC1(O)C=C1Cl>>C=O.OC1=C(Cl)C1,203 ± 2,+84 ± 2
COC1(O)C=C1Cl>>C=O.OC1=CC1Cl,206 ± 2,+50 ± 2
O=C(Cl)C(=S)C1=CC1>>[S-]C1=C2CC2[O+]=C1Cl,169 ± 2,+118 ± 9
O=C(Cl)C(=S)C1=CC1>>O=C(Cl)CC=C=C=S,267 ± 2,-91 ± 2
O=C(Cl)C(=S)C1=CC1>>O=C(Cl)C(S)=C1C=C1,271 ± 2,-21 ± 2
O=C(Cl)C(=S)C1=CC1>>O=CCl.S=C=C1C=C1,295 ± 2,+165 ± 2
FC1(S)CCCOC1>>F.S=C1CCCOC1,194 ± 2,+50 ± 2
FC1(S)CCCOC1>>F.SC1=CCCOC1,252 ± 2,+54 ± 2
FC1(S)CCCOC1>>F.SC1=COCCC1,255 ± 2,+39 ± 2
FC1(S)CCCOC1>>OCC1(F)CCCS1,294 ± 2,-42 ± 2
FC1(S)CCCOC1>>FC1(CS)CCCO1,305 ± 2,-32 ± 2
FC1(S)CCCOC1>>CCCOCC(F)=S,343 ± 2,+69 ± 2
FC1(S)CCCOC1>>C=CCC(F)(S)CO,347 ± 2,+51 ± 2
FC1(S)CCCOC1>>COCCCC(F)=S,450 ± 2,+62 ± 2
CC1(C#N)CCC=C1N>>C#N.CC1=C(N)C=CC1,238 ± 3,+114 ± 3
CC1(C#N)CCC=C1N>>CC1(C#N)CCCC1=N,314 ± 3,0 ± 3
CC1(C#N)CCC=C1N>>C/C(C#N)=C(\N)C1CC1,324 ± 9,+82 ± 3
CC1(C#N)CCC=C1N>>CC12CCC=C1NC2=N,337 ± 3,+151 ± 3
CC1(C#N)CCC=C1N>>CC(C#N)CCC=C=N,448 ± 3,+105 ± 3